Substitution at carbon: 10 computed examples (gas phase, no zero-point energy; relative to the pair in contact; products in contact; closed-shell steps only; machine-learned potential)

reaction energy, barrier in kJ/mol
CC(=O)OC1=CC(=O)OC1=O.CC(=O)[O-]>>CC(=O)OC(C)=O.O=C1C=C([O-])C(=O)O1  -51 ± 3  11 ± 3
CC(=O)[O-].O=C1C=C(Br)C(=O)O1>>CC(=O)OC1=CC(=O)OC1=O.[Br-]  -91 ± 4  43 ± 4
COc1ccc(C2=CC(=O)OC2=O)cc1.[Br-]>>CBr.O=C1C=C(c2ccc([O-])cc2)C(=O)O1  35 ± 5  99 ± 5
O=C1C=C(OC(F)(F)F)C(=O)O1.[Br-]>>FC(F)(F)Br.O=C1C=C([O-])C(=O)O1  41 ± 4  172 ± 4
C=[O+]C.O=C1C=C(O)C(=O)O1>>C=O.COC1=CC(=[OH+])C(=O)O1  3 ± 2  222 ± 2
C=[O+]C.NC(=O)C1=CC(=O)OC1=O>>C=O.COC(=[NH2+])C1=CC(=O)OC1=O  3 ± 4  239 ± 4
CC(C)C1=CC(=O)OC1=O.[Cl-]>>C/C=C1/C=C([O-])OC1=O.CCl  137 ± 3  337 ± 9
C#CC1=CC(=O)OC1=O.[Br-]>>C#CBr.O=C1C=C=C([O-])O1  279 ± 3  346 ± 3
O=C1C=C(CO)C(=O)O1.[Br-]>>O=C1C=C=C([O-])O1.OCBr  289 ± 3  388 ± 3
CC(=O)[O-].CCC1=CC(=O)OC1=O>>CCOC(C)=O.O=C1C=C=C([O-])O1  174 ± 2  403 ± 3